Computed reactions, easiest found (gas phase, no zero-point energy; relative to the pair in contact; products in contact; closed-shell steps only)

**CC(=O)[O-].CC(=O)c1ccccn1**

| product | barrier (kcal/mol) | reaction energy (kcal/mol) |
|---|---|---|
| C=C([O-])c1ccccn1.CC(=O)O | 15 ± 1 | 14 ± 1 |

**CC#[O+].COc1ccccn1**

| product | barrier (kcal/mol) | reaction energy (kcal/mol) |
|---|---|---|
| C/[O+]=C1/C=CCC=N1.C=C=O | 19 ± 1 | 9 ± 1 |

**NC(=O)c1ccccn1.[NH4+]**

| product | barrier (kcal/mol) | reaction energy (kcal/mol) |
|---|---|---|
| N.NC(=O)c1cccc[nH+]1 | 1 ± 1 | -2 ± 1 |

**NCc1ccccn1.[NH4+]**

| product | barrier (kcal/mol) | reaction energy (kcal/mol) |
|---|---|---|
| N.NCc1cccc[nH+]1 | 1 ± 1 | -2 ± 1 |
| N.[NH3+]Cc1ccccn1 | 3 ± 1 | -1 ± 1 |

**Clc1ccccn1.[NH4+]**

| product | barrier (kcal/mol) | reaction energy (kcal/mol) |
|---|---|---|
| Clc1cccc[nH+]1.N | 1 ± 1 | -2 ± 1 |

**CC(C)c1ccccn1.[N-]=[N+]=[N-]**

| product | barrier (kcal/mol) | reaction energy (kcal/mol) |
|---|---|---|
| CC(C)[C@]12N=CC=C[C@H]1N=N[N-]2 | 41 ± 1 | 30 ± 1 |
| CC(C)[C@]12N=CC=C[C@H]1[N-]N=N2 | 41 ± 1 | 30 ± 1 |
| CC(C)C1=NC=CC=C[N-]1.N#N | 64 ± 1 | -10 ± 1 |

**O=Cc1ccccn1.[N-]=[N+]=[N-]**

| product | barrier (kcal/mol) | reaction energy (kcal/mol) |
|---|---|---|
| O=C[C@]12N=CC=C[C@H]1[N-]N=N2 | 33 ± 1 | 27 ± 1 |
| N#N.O=CC1=CC=CC2[N-]N12 | 66 ± 1 | 37 ± 2 |
| N#C/C=C\C=C=C[O-].[N-]=[N+]=N | 86 ± 1 | 61 ± 1 |

**C#Cc1ccccn1.[BH4-]**

| product | barrier (kcal/mol) | reaction energy (kcal/mol) |
|---|---|---|
| B.C=C=C1C=CC=C[N-]1 | 20 ± 1 | 16 ± 1 |
| C#C[C@]12[BH2-][C@H]1C=CC=N2.[H][H] | 61 ± 1 | 22 ± 1 |
| BN1[CH-]C=CC=C1C#C.[H][H] | 68 ± 2 | 15 ± 1 |

**C#CCc1ccccn1.[Br-]**

| product | barrier (kcal/mol) | reaction energy (kcal/mol) |
|---|---|---|
| BrCc1ccccn1.[C-]#C | 66 ± 1 | 60 ± 1 |
| Brc1ccccn1.[CH-]=C=C | 78 ± 1 | 65 ± 1 |

**FC(F)c1ccccn1.[Br-]**

| product | barrier (kcal/mol) | reaction energy (kcal/mol) |
|---|---|---|
| F.F/C=C1\C=CC(Br)=C[N-]1 | 78 ± 1 | 51 ± 1 |

**[Br-].c1ccc(Oc2ccccn2)cc1**

| product | barrier (kcal/mol) | reaction energy (kcal/mol) |
|---|---|---|
| Brc1ccccn1.[O-]c1ccccc1 | 46 ± 1 | 26 ± 1 |

**Sc1ccccn1.[Br-]**

| product | barrier (kcal/mol) | reaction energy (kcal/mol) |
|---|---|---|
| Brc1ccccn1.[SH-] | 55 ± 1 | 35 ± 1 |